Loss of hydrogen fluoride: 15 computed examples (gas phase, electronic energies; products apart; closed-shell steps only; from a machine-learned potential)

barrier, reaction energy in kJ/mol
CCC1(F)C=CCO1>>CCC1=C=CCO1.F  232 ± 3  +281 ± 2
CCCC(F)NC>>CC/C=C/NC.F  177 ± 2  +73 ± 2
CC(P)C1(F)CC1>>CC(P)=C1CC1.F  277 ± 2  +84 ± 2
C[C@@]1(F)OC[C@@H]1OC#CCl>>C=C1OCC1OC#CCl.F  249 ± 3  +92 ± 3
C[C@@H]1C[C@@H](F)C[C@H]1CS>>C[C@@H]1CC=C[C@H]1CS.F  242 ± 3  +58 ± 3
C=NNC(C)(F)N=S>>C=N/N=C(\C)N=S.F  208 ± 9  +36 ± 9
C[C@@H]1C[C@@H](F)C[C@H]1CS>>C[C@@H]1C=CC[C@H]1CS.F  260 ± 3  +60 ± 3
O=C1O[C@@](O)(F)[C@H]1O>>F.O=C1OC(=O)C1O  196 ± 2  +32 ± 2
CO[C@@H]1[C@@H](S)[C@@]1(C)F>>COC1=C(C)C1S.F  335 ± 2  +125 ± 2
FC1=CPCNC1>>C1#CPCNC1.F  342 ± 2  +236 ± 2
CCC(CC)NC(N)F>>CCC(CC)/N=C/N.F  230 ± 3  +23 ± 3
C=CCC/C(F)=C\O>>C=CCC=C=CO.F  309 ± 2  +104 ± 2
CC[C@@H]1CC(=O)S[C@@]1(O)F>>CCC1=C(O)SC(=O)C1.F  235 ± 3  +75 ± 3
C/C=C(/CF)C(=S)OCCF>>C=CC(=C)C(=S)OCCF.F  302 ± 3  +54 ± 3
COCC(O)(C=N)CF>>F.N=CC1(O)CCOC1  379 ± 3  -30 ± 3